Computed reactions, easiest found (gas phase, electronic energies; products apart; machine-learned potential, ±0.3 kcal/mol)

reaction, reaction energy, barrier (kcal/mol)
OCSCF -> C=O.FCS | 19.5 | 55.0
OCSCF -> [CH2-][S+](F)CO | 31.8 | 66.7
OCSCF -> C=S.OCF | 22.7 | 80.7